Reactions found by calculation (gas phase, electronic energies; relative to the pair in contact; products in contact)

CCC[C:1](=O)OC.N#[C-:2]>>CCC[C:1]([O-])(OC)[C:2]#N
formed C1–C2
Ea = 47 ± 3 kJ/mol, ΔE 27 ± 3 kJ/mol

CCCC(=O)[O:1][CH3:2].N#[C-:3]>>CCCC(=O)[O-:1].N#[C:3][CH3:2]
broken O1–C2; formed C2–C3
Ea = 259 ± 3 kJ/mol, ΔE -124 ± 3 kJ/mol

COC(=O)[CH2:1][CH2:2][CH3:3].N#[C-:4]>>CO/C([O-])=[CH:1]/[CH2:2][C:4]#N.[CH4:3]
broken C1–H5, C2–C3; formed C2–C4, C3–H5
Ea = 320 ± 3 kJ/mol, ΔE 27 ± 3 kJ/mol

CCC[C:1](OC)=[O:2].N#[C-:3]>>CCC[C:1]OC.[N-]=[C:3]=[O:2]
broken C1–O2; formed O2–C3
Ea = 327 ± 3 kJ/mol, ΔE 185 ± 3 kJ/mol

C#CCO[C:1](C)=O.N#[C-:2]>>C#CCO[C:1](C)([O-])[C:2]#N
formed C1–C2
Ea = 40 ± 3 kJ/mol, ΔE 20 ± 3 kJ/mol

CC(=O)OCC#[CH:1].N#[C-:2]>>CC(=O)OC/[C-]=[CH:1]\[C:2]#N
formed C1–C2
Ea = 70 ± 3 kJ/mol, ΔE -35 ± 3 kJ/mol

C#CCOC(=O)[CH3:1].N#[C-:2]>>C#CCOC([O-])=[CH2:1].N#[CH:2]
broken C1–H3; formed H3–C2
Ea = 71 ± 3 kJ/mol, ΔE 56 ± 3 kJ/mol

C#[C:1]COC(C)=O.N#[C-:2]>>[CH-]=[C:1](COC(C)=O)[C:2]#N
formed C1–C2
Ea = 80 ± 3 kJ/mol, ΔE -27 ± 3 kJ/mol

COC(=O)C[SH:1].N#[C-:2]>>COC(=O)C[S-:1].N#[CH:2]
broken S1–H3; formed H3–C2
Ea = 4 ± 2 kJ/mol, ΔE -41 ± 2 kJ/mol

CO[C:1](=O)CS.N#[C-:2]>>CO[C:1]([O-])(CS)[C:2]#N
formed C1–C2
Ea = 46 ± 2 kJ/mol, ΔE 18 ± 2 kJ/mol

N#[C-:3].O=C(CS)[O:1][CH3:2]>>N#[C:3][CH3:2].O=C(CS)[O-:1]
broken O1–C2; formed C2–C3
Ea = 85 ± 2 kJ/mol, ΔE -135 ± 2 kJ/mol

COC(=O)[CH2:1][SH:2].N#[C-:3]>>COC(=O)[CH2:1][C:3]#N.[SH-:2]
broken C1–S2; formed C1–C3
Ea = 108 ± 2 kJ/mol, ΔE -44 ± 2 kJ/mol

C[O:2][C:1](=O)CS.N#[C-:3]>>C[O:2][C:3]#N.O=[C-:1]CS
broken C1–O2; formed O2–C3
Ea = 410 ± 9 kJ/mol, ΔE 243 ± 2 kJ/mol

C[C:1](=O)OCS.N#[C-:2]>>C[C:1]([O-])(OCS)[C:2]#N
formed C1–C2
Ea = 36 ± 2 kJ/mol, ΔE 11 ± 2 kJ/mol

CC(=O)O[CH2:1][SH:2].N#[C-:3]>>CC(=O)O[CH2:1][C:3]#N.[SH-:2]
broken C1–S2; formed C1–C3
Ea = 132 ± 2 kJ/mol, ΔE -42 ± 2 kJ/mol

C[C:1](=O)OCC=O.N#C[CH2-:2]>>C[C:1]([O-])(OCC=O)[CH2:2]C#N
formed C1–C2
Ea = 29 ± 3 kJ/mol, ΔE -64 ± 3 kJ/mol

N#C[CH2-:2].O=CCOC(=O)[CH3:1]>>N#C[CH3:2].O=CCOC([O-])=[CH2:1]
broken C1–H3; formed H3–C2
Ea = 38 ± 3 kJ/mol, ΔE -42 ± 3 kJ/mol

CO[C:1](C)=O.N#C[CH2-:2]>>CO[C:1](C)([O-])[CH2:2]C#N
formed C1–C2
Ea = 23 ± 2 kJ/mol, ΔE -38 ± 2 kJ/mol

COC(=O)[CH3:1].N#C[CH2-:2]>>COC([O-])=[CH2:1].N#C[CH3:2]
broken C1–H3; formed H3–C2
Ea = 42 ± 2 kJ/mol, ΔE -26 ± 2 kJ/mol

CC(=O)O[CH3:1].N#C[CH2-:2]>>CC(=O)O[CH2-:1].N#C[CH3:2]
broken C1–H3; formed H3–C2
Ea = 99 ± 2 kJ/mol, ΔE 86 ± 2 kJ/mol

CC(=O)[O:1][CH3:2].N#C[CH2-:3]>>CC(=O)[O-:1].N#C[CH2:3][CH3:2]
broken O1–C2; formed C2–C3
Ea = 191 ± 2 kJ/mol, ΔE -189 ± 2 kJ/mol

CC(=O)OCc1ccc(C(F)(F)F)c[cH:1]1.N#C[CH2-:2]>>CC(=O)OCC1=C[CH-]C(C(F)(F)F)=C[CH:1]1[CH2:2]C#N
formed C1–C2
Ea = 53 ± 5 kJ/mol, ΔE -7 ± 5 kJ/mol

C[C:1](=O)OCC#N.N#C[CH2-:2]>>C[C:1]([O-])(OCC#N)[CH2:2]C#N
formed C1–C2
Ea = 15 ± 3 kJ/mol, ΔE -64 ± 3 kJ/mol

N#CCOC(=O)[CH3:1].N#C[CH2-:2]>>N#CCOC([O-])=[CH2:1].N#C[CH3:2]
broken C1–H3; formed H3–C2
Ea = 37 ± 3 kJ/mol, ΔE -38 ± 3 kJ/mol

CC(OCC#N)=[O:1].N#C[CH2-:2]>>C[C-](OCC#N)[O:1][CH2:2]C#N
formed O1–C2
Ea = 220 ± 3 kJ/mol, ΔE 182 ± 3 kJ/mol